Calculated reactions (electronic energies, gas phase; ±3 kJ/mol)

C=N[C@@H](CCO)[C@H](C)N

| product | barrier (kJ/mol) | kind |
|---|---|---|
| C/N=C/CCO.CC=N | 216 |  |
| C[C@H](N)[C@@H]1CCOCN1 | 224 |  |
| C/N=C/CCO.C=CN | 227 |  |
| C[C@@H]1NCN[C@H]1CCO | 229 |  |
| C=NCCCO.CC=N | 422 |  |

---

CC1[SiH2]N=C(OCCl)NC1=N

| product | barrier (kJ/mol) | kind |
|---|---|---|
| CC1[SiH2]N=C(OCCl)N=C1N | 178 | [1,3] hydrogen shift |
| CC(C#N)[SiH2]/N=C(\N)OCCl | 251 |  |
| CC1[SiH2]N[C]NC1=N.O=CCl | 311 |  |
| CC1=C([NH-])[NH2+]C(OCCl)=N[SiH2]1 | 316 | hydrogen shift |
| CC1[SiH2]NC(OCCl)=NC1=N | 367 | [1,3] hydrogen shift |
| CC[SiH2]/N=C(\NC#N)OCCl | 429 |  |
| CC[SiH2]/N=C(\N=C=N)OCCl | 463 |  |